Isomers, calculated energies in kJ/mol (gas phase, no zero-point energy; best shapes found; from a machine-learned potential, ±2 kJ/mol)

C=C(Cl)C(O)=S < C=C(O)C(=S)Cl < O[C@@]12C[C@]1(Cl)S2
0, 15, 186

---

C[C@@H]1[C@@H](CN)C(=O)C(=O)N1C < C=CC(CN)C(=O)C(=O)NC < C=C/C(C[NH3+])=C(\[O-])C(=O)NC
0, 56, 124